Addition, calculated reaction energy and barrier (electronic energies, gas phase; relative to separate molecules; closed-shell steps only; machine-learned potential, ±0.8 kcal/mol)

reaction energy, barrier in kcal/mol
O=C1CNOO1.OC1=C2CN2N1>>O=C1NN2C[C@@]12[C@]1(O)CNOO1  -52  2
NC(=S)OC=S.NCON=S>>N=C(OC=S)SSNOCN  -14  7
C=C(S)C(N)=O.SC1=NCNC1>>C=C(S)C(N)(O)N1CNCC1=S  -8  9
BSCCC=C.C=C1C(=O)C1=O>>BSC/C=C/CC1(C)C(=O)C1=O  -33  19
CC1=C(C=S)C1.COCCO>>COC[C@@H](O)[C@@]1(C)C/C1=C/S  -35  50
O=CC1CPC1.PC1=NCC1>>C1CC(POCC2CPC2)=N1  -23  58